Loss of hydrogen fluoride: 21 computed examples (gas phase, no zero-point energy; products apart; closed-shell steps only)

(reaction energy; kJ/mol)
- O[C@H](F)O[C@H]1C=CC1 → F.O=COC1C=CC1: 2 ± 2
- CS(=O)(=O)CC(N)(O)F → CS(=O)(=O)CC(=N)O.F: 56 ± 3
- CS(=O)(=O)CC(N)(O)F → CS(=O)(=O)CC(N)=O.F: -2 ± 3
- C=C(C)/C=[NH+]\[B-](F)(F)F → C=C(C)/C=N\B(F)F.F: 156 ± 3
- C=C(SCC)C(F)(S)N=O → C=C(SCC)C(=S)N=O.F: 41 ± 3
- COC(C)(F)C(C)=S → C=C(OC)C(C)=S.F: 65 ± 2
- CC1(F)CCC(=S)N1N=S → C=C1CCC(=S)N1N=S.F: 78 ± 9
- C[C@]1(CO)[C@@H](F)[C@]1(N)F → C[C@@]1(CO)C(=N)[C@@H]1F.F: 107 ± 3
- CCC(C)(F)CO → C=C(CC)CO.F: 79 ± 2
- O=C=C(F)P → F.O=C=C=P: 27 ± 2
- CCC(F)C(=S)OC → C/C=C/C(=S)OC.F: 34 ± 2
- NC(O)CCF → C=CC(N)O.F: 61 ± 2
- COP(OC)OCCF → C=COP(OC)OC.F: 43 ± 3
- CP(C)C(N)(O)CC(F)F → CP(C)C(N)(O)/C=C/F.F: 88 ± 3
- NC(O)(CO)CF → F.NC(=O)CCO: -56 ± 2
- NC(O)CF → C=C(N)O.F: 31 ± 1
- OCOC(O)CF → C=C(O)OCO.F: 41 ± 2
- COP(OC)OCC(F)F → COP(OC)O/C=C\F.F: 93 ± 3
- CS(=O)C(N)(O)CC(F)(F)F → CS(=O)C(N)(O)C=C(F)F.F: 131 ± 3
- FCC1=CCSC1=S → C=C1C=CSC1=S.F: 38 ± 2
- C=C(F)C(O)(O)/C=N/C → C#CC(O)(O)/C=N/C.F: 125 ± 3